Loss of bromide, calculated barrier and reaction energy (gas phase, electronic energies; products in contact; closed-shell steps only; from a machine-learned potential, ±0.6 kcal/mol)

barrier, reaction energy in kcal/mol
C#CC(NCBr)N(C)CC | C#CC(N=C)[NH+](C)CC.[Br-] | 42 | 6
N[C@H]1O[C@@]1(O)Br | [Br-].[NH2+]=CC(=O)O | 3 | -20
CC(Br)N1C=COC1 | C=C[NH+]1C=COC1.[Br-] | 76 | 39
CC(C)C(C)(N)CBr | CCC(=[NH2+])C(C)C.[Br-] | 51 | 0